[1,3] shift of a group, calculated barrier (gas phase, no zero-point energy; closed-shell steps only; machine-learned potential)

barrier in kcal/mol
N=C=C(Br)C(O)(Cl)Br → N=C(Br)/C(Br)=C(/O)Cl: 25.1 ± 0.6
CC(C)/C=C1\OC1C → CC(C)[C@@H]1C(=O)[C@H]1C: 28.4 ± 2.0
FC1=C(S)CCPC(S)O1 → O=C(F)[C@@]1(S)CCP[C@H]1S: 34.3 ± 2.1
O=C1SCC=NC1(O)F → O=C1SCC(F)N=C1O: 50.6 ± 0.7
C=NC(F)(F)C(O)Cl → OC(Cl)/C(F)=N\CF: 67.9 ± 0.6
C#CN(/C=N/C)CC → C#C/N=C/N(C)CC: 68.1 ± 0.6
CCN/C(C)=N/OCC → CCON(CC)C(C)=N: 76.4 ± 0.6
O=[N+]([O-])C1CCCCC1 → [O-]/[N+]1=C\CCCCCO1: 101.1 ± 0.7
CC(=O)N[C@H]1CC[C@@H](S(C)(=O)=O)CC1 → CC(=O)NC1CCC=S(C)(=O)OCC1: 104.4 ± 1.0
N[C@H]1CC[C@@H]([N+](=O)[O-])CC1 → NC1CC/C=[N+](/[O-])OCC1: 107.5 ± 0.9